Isomers, calculated energies in eV (gas phase, no zero-point energy; best shapes found; machine-learned potential, ±0.02 eV)

| isomer | energy |
|---|---|
| CCC(N)(Cl)CCl | 0.00 |
| CC(N)(CCl)CCl | 0.11 |
| CC([NH3+])([CH-]Cl)CCl | 2.73 |